Isomers, calculated energies in kJ/mol (gas phase, electronic energies; best shapes found; machine-learned potential)

| isomer | energy |
|---|---|
| COCC(=O)C(O)OC(F)(F)F | 0 |
| CO/C=C(/O)C(O)OC(F)(F)F | 43 ± 4 |
| COC/C(O)=C(\O)OC(F)(F)F | 51 ± 4 |
| COC[C@]1(O)O[C@H]1OC(F)(F)F | 81 ± 4 |

| isomer | energy |
|---|---|
| CC(C)(C)C(O)C(=O)C[N+](=O)[O-] | 0 |
| CC(C)(C)C(O)C(=O)CON=O | 6 ± 4 |
| CC(C)(C)C(O)C(=O)/C=[N+](/[O-])O | 18 ± 4 |
| C=[N+]([O-])OC(=O)C(O)C(C)(C)C | 35 ± 4 |
| CC(C)(C)/C(O)=C(/[O-])C[N+](=O)O | 161 ± 9 |

| isomer | energy |
|---|---|
| C/C=C1/CCB(C)C1CO | 0 |
| C/C=C\C(C)B(C)CC=O | 16 ± 3 |
| CCC1=CCOCCB1C | 18 ± 3 |
| C/C=C\C1COCCB1C | 21 ± 3 |
| C=C(/C=C\C)B(C)CCO | 55 ± 3 |
| C=C/C=C/COCCBC | 136 ± 3 |

| isomer | energy |
|---|---|
| O=C1C=CC([O-])(O)C(Cl)=C1 | 0 |
| O=C1C(Cl)=CC([O-])=CC1O | 5 ± 3 |
| O=C1C=CC([O-])(O)C=C1Cl | 7 ± 3 |

| isomer | energy |
|---|---|
| N=C1CC(=O)C(N)O1 | 0 |
| N#CCC(=O)C(N)O | 4 ± 2 |
| N#C/C=C(/O)C(N)O | 19 ± 2 |
| N#CC/C(O)=C(\N)O | 36 ± 2 |

| isomer | energy |
|---|---|
| COC(O)C(=O)CC(F)F | 0 |
| COC(O)(C=O)CC(F)F | 19 ± 3 |
| COC(O)/C(O)=C/C(F)F | 42 ± 3 |
| CO/C(O)=C(\O)CC(F)F | 45 ± 3 |
| CO/C(O)=C(/O)CC(F)F | 47 ± 3 |